Computed reactions, easiest found (gas phase, electronic energies; products apart; closed-shell steps only)

Reactions of O=C1N2ON1N2S
  O=C=NN(S)N=O   Ea = 5.2 ± 0.5 kcal/mol; ΔE = -84.1 ± 0.5 kcal/mol
  O=NC(=O)/N=N/S   Ea = 6.8 ± 0.5 kcal/mol; ΔE = -73.5 ± 2.1 kcal/mol


Reactions of NC/C=C/C(Br)=C\CBr
  C=C/C(Br)=C\C(Br)CN   Ea = 31.5 ± 0.7 kcal/mol; ΔE = -0.4 ± 0.6 kcal/mol
  NCC/C=C(Br)\C=C\Br   Ea = 40.7 ± 0.7 kcal/mol; ΔE = 1.6 ± 0.6 kcal/mol
  NC[C@H]1C=C(Br)[C@H]1CBr   Ea = 42.4 ± 0.6 kcal/mol; ΔE = 8.3 ± 0.6 kcal/mol
  Br.C=CC(Br)=C=CCN   Ea = 46.0 ± 0.6 kcal/mol; ΔE = 32.1 ± 0.7 kcal/mol
  BrC/C=C(/Br)CC1CN1   Ea = 78.3 ± 0.6 kcal/mol; ΔE = 11.7 ± 0.6 kcal/mol
  N/C=C/C=C(\Br)CCBr   Ea = 87.5 ± 0.6 kcal/mol; ΔE = -9.4 ± 0.6 kcal/mol


Reactions of CC1=[NH+]C=CC1C(C)(C)C
  CC1[NH+]=CC=C1C(C)(C)C   Ea = 19.6 ± 0.7 kcal/mol; ΔE = -3.1 ± 0.7 kcal/mol
  CC1=CC(CC(C)C)C=[NH+]1   Ea = 47.8 ± 0.7 kcal/mol; ΔE = 4.5 ± 0.7 kcal/mol


Reactions of CCC([SiH2]C)C(C)=O
  C=C.C[SiH2]/C=C(\C)O   Ea = 61.7 ± 0.6 kcal/mol; ΔE = 34.7 ± 0.6 kcal/mol
  C=C.C[SiH2]/C=C(/C)O   Ea = 61.8 ± 0.6 kcal/mol; ΔE = 33.7 ± 0.6 kcal/mol
  C=C(O)C(CC)[SiH2]C   Ea = 67.4 ± 0.6 kcal/mol; ΔE = 13.2 ± 0.6 kcal/mol
  C/C=C/C(C)=O.C[SiH3]   Ea = 71.7 ± 0.6 kcal/mol; ΔE = 28.8 ± 0.6 kcal/mol
  C.CCC(=C=O)[SiH2]C   Ea = 88.2 ± 0.6 kcal/mol; ΔE = 19.0 ± 0.6 kcal/mol
  C[C]O[SiH](C)CCC   Ea = 89.6 ± 0.6 kcal/mol; ΔE = 28.8 ± 0.6 kcal/mol
  C=C=O.CCC[SiH2]C   Ea = 90.3 ± 0.6 kcal/mol; ΔE = 30.0 ± 0.6 kcal/mol
  C.C/C=C\[SiH2]C.[C-]#[O+]   Ea = 93.1 ± 0.6 kcal/mol; ΔE = 28.1 ± 0.6 kcal/mol
  C=C.C[SiH2]CC(C)=O   Ea = 104.9 ± 0.6 kcal/mol; ΔE = 24.4 ± 0.6 kcal/mol


Reactions of COC1=CC[SiH2]CO1
  COC(=CC=[SiH2])OC   Ea = 95.0 ± 0.6 kcal/mol; ΔE = 36.1 ± 0.6 kcal/mol


Reactions of O=N[C@]12CCO[C@H]1N2
  [O-]/N=C1\CCOC=[NH+]1   Ea = 22.8 ± 0.6 kcal/mol; ΔE = -5.8 ± 0.6 kcal/mol
  O=NC1(CCO)C=N1   Ea = 63.5 ± 0.6 kcal/mol; ΔE = 17.6 ± 0.6 kcal/mol


Reactions of C=C(C=S)C1(O)CCCCS1
  C=C(C=S)C(=O)CCCCS   Ea = 49.2 ± 0.8 kcal/mol; ΔE = 8.8 ± 0.8 kcal/mol
  C=C(C=S)C1=CCCCS1.O   Ea = 66.6 ± 0.8 kcal/mol; ΔE = 12.1 ± 0.8 kcal/mol
  C=C(C=S)C(=O)SCCCC   Ea = 87.1 ± 0.8 kcal/mol; ΔE = 2.5 ± 0.8 kcal/mol


Reactions of C/C(=C\O)C(S)(ON)C(=N)Br
  Br.C/C(=C\O)C(S)(C#N)ON   Ea = 40.2 ± 0.8 kcal/mol; ΔE = 6.0 ± 0.8 kcal/mol
  C[C@H]1[C@@H](O)N[C@]2(Br)S[C@]12ON   Ea = 47.6 ± 0.8 kcal/mol; ΔE = -10.9 ± 0.8 kcal/mol
  C/C(C=O)=C(\ON)C(=N)Br.S   Ea = 51.1 ± 0.8 kcal/mol; ΔE = 9.9 ± 0.8 kcal/mol
  C/C(CO)=C(\S)C(=N)Br.N=O   Ea = 53.5 ± 0.8 kcal/mol; ΔE = 26.5 ± 0.8 kcal/mol